Calculated barriers (electronic energies, gas phase; relative to separate molecules; ±2 kJ/mol)

From FB(F)F.O=C(O)C1CN1
  O=C(O)/C=[NH+]\C[B-](F)(F)F   barrier 225 kJ/mol
  O=C1NCC1[OH+][B-](F)(F)F   barrier 237 kJ/mol
From NC1(O)CCC1=S
  [NH2+]=C(O)C1([S-])CC1   barrier 109 kJ/mol  ([1,2] shift of a group)
  N.O=C1CCC1=S   barrier 175 kJ/mol  (loss of ammonia)
  O[C@@]12CC[C@]1(S)N2   barrier 215 kJ/mol
  N=C1CCC1=S.O   barrier 255 kJ/mol  (loss of water)